Computed barriers and reaction energies (gas phase, electronic energies; reactants and products apart; closed-shell steps only)

reactant: CC(C=S)C=[NH:3].O/C=C/C[C:2]#[CH:1]
product: CC(C=S)/C=[N:3]/[CH:1]=[CH:2]/C/C=C/O
bonds: broken N3-H4; formed C1-N3, C2-H4
barrier: 348 ± 4 kJ/mol
reaction energy: -152 ± 4 kJ/mol

* * *

reactant: CC(=N)C(=[CH2:1])[CH3:2].CN(P1NS1)[C:4](C)=[CH2:3]
product: CC(=N)C([CH2:1][C:4](C)(N(C)P1NS1)[CH3:3])=[CH2:2]
bonds: broken C2-H5; formed C1-C4, H5-C3
barrier: 188 ± 4 kJ/mol
reaction energy: -70 ± 4 kJ/mol

* * *

reactant: C1N[C@@H](C[C@@H:2]([OH:1])[Br:3])P1
product: C1NC(C[CH:2]=[O:1])P1.[BrH:3]
bonds: broken O1-H4, C2-Br3; formed Br3-H4
barrier: 109 ± 3 kJ/mol
reaction energy: 52 ± 2 kJ/mol

reactant: O[C@@H](Br)[CH2:1][C@H:2]1PC[NH:3]1
product: OC(Br)/[CH:1]=[CH:2]/PC[NH2:3]
bonds: broken C1-H4, C2-N3; formed N3-H4
barrier: 255 ± 3 kJ/mol
reaction energy: -8 ± 2 kJ/mol

reactant: O[C@@H](Br)C[C@@H:1]1[NH:2][CH2:3][PH:4]1
product: OC(Br)C[CH:1]=[PH:4].[NH:2]=[CH2:3]
bonds: broken C1-N2, C3-P4
barrier: 264 ± 9 kJ/mol
reaction energy: 90 ± 2 kJ/mol

* * *

reactant: C/C(=C(\Br)O[NH:2]C)[BH:1]C
product: CC1=C(Br)O[NH+:2](C)[BH-:1]1C
bonds: formed B1-N2
barrier: 35 ± 3 kJ/mol
reaction energy: -92 ± 3 kJ/mol

reactant: CB/[C:1](C)=C(/Br)[O:2][NH:3][CH3:4]
product: CB[CH:1](C)C(Br)=[O:2].[NH:3]=[CH2:4]
bonds: broken O2-N3, C4-H5; formed C1-H5
barrier: 83 ± 3 kJ/mol
reaction energy: -146 ± 3 kJ/mol

reactant: CB/[C:1](C)=C(/Br)[O:2][NH:3]C
product: CB[C:1](C)(C(Br)=[O:2])[NH:3]C
bonds: broken O2-N3; formed C1-N3
barrier: 111 ± 9 kJ/mol
reaction energy: -211 ± 3 kJ/mol

reactant: CB/[C:1](C)=C(/Br)[O:2][NH:3][CH3:4]
product: CB[C:1](C)(C(Br)=[O:2])[CH2:4][NH2:3]
bonds: broken O2-N3, C4-H5; formed C1-C4, N3-H5
barrier: 176 ± 3 kJ/mol
reaction energy: -236 ± 3 kJ/mol

* * *

reactant: NSO[C:1](Br)(N=[C:2]=O)[CH:3]1[CH2:4][CH2:5]1
product: NSO/[C:1](Br)=N/[C:2](=O)[CH2:5][CH:3]=[CH2:4]
bonds: broken C1-C3, C4-C5; formed C2-C5
barrier: 226 ± 3 kJ/mol
reaction energy: 8 ± 3 kJ/mol

reactant: O=C=NC(Br)(C1CC1)[O:3][S:2][NH2:1]
product: O=C=NC(Br)(C1CC1)[OH:3].[NH:1]=[S:2]
bonds: broken N1-H4, S2-O3; formed O3-H4
barrier: 267 ± 3 kJ/mol
reaction energy: 135 ± 9 kJ/mol

* * *

reactant: CNC(=O)[C@H:1]1[O:2][N:3]1[C@@](C)(P)Cl
product: CNC(=O)[C:1](=[O:2])[NH:3]C(C)(P)Cl
bonds: broken C1-H4, O2-N3; formed N3-H4
barrier: 153 ± 9 kJ/mol
reaction energy: -296 ± 3 kJ/mol

reactant: CNC(=O)[C@H]1[O:1][N:2]1[C@:3](C)(Cl)[PH2:4]
product: CNC(=O)C([O:1][PH2:4])/[N:2]=[C:3](\C)Cl
bonds: broken O1-N2, C3-P4; formed O1-P4
barrier: 170 ± 3 kJ/mol
reaction energy: -229 ± 3 kJ/mol

reactant: CNC(=O)[C@H]1ON1[C@:1](P)([CH3:2])[Cl:3]
product: CNC(=O)C1ON1[C:1](P)=[CH2:2].[ClH:3]
bonds: broken C1-Cl3, C2-H4; formed Cl3-H4
barrier: 188 ± 3 kJ/mol
reaction energy: 63 ± 3 kJ/mol

* * *

reactant: CC1=N[CH:1](F)[CH:2]=C1
product: CC1=C[CH2:2][C:1](F)=N1
bonds: broken C1-H3; formed C2-H3
barrier: 131 ± 2 kJ/mol
reaction energy: -23 ± 2 kJ/mol

reactant: CC1=[N:1][CH:2](F)C=C1
product: Cc1cc[c:2](F)[nH:1]1
bonds: broken C2-H3; formed N1-H3
barrier: 167 ± 2 kJ/mol
reaction energy: -45 ± 2 kJ/mol

reactant: CC1=N[CH:1]([F:2])[CH:3]=C1
product: CC1=C[CH:3]([F:2])[CH:1]=N1
bonds: broken C1-F2; formed F2-C3
barrier: 197 ± 2 kJ/mol
reaction energy: 29 ± 2 kJ/mol

reactant: FC1C=CC([CH3:1])=[N:2]1
product: FC1C=CC(=[CH2:1])[NH:2]1
bonds: broken C1-H3; formed N2-H3
barrier: 303 ± 2 kJ/mol
reaction energy: 1 ± 2 kJ/mol

reactant: C1=C[CH:2]([F:3])N=C1[CH3:1]
product: C1=C[CH:2]=NC1=[CH2:1].[FH:3]
bonds: broken C1-H4, C2-F3; formed F3-H4
barrier: 327 ± 2 kJ/mol
reaction energy: 39 ± 2 kJ/mol

reactant: CC1=[N:1][CH:2]([F:3])C=C1
product: Cc1cc[cH:2][n:1]1[F:3]
bonds: broken C2-F3; formed N1-F3
barrier: 331 ± 9 kJ/mol
reaction energy: 165 ± 2 kJ/mol

* * *

reactant: OC[C:1]1(CO)[CH2:2][O:3]1
product: OC[CH:1](CO)[CH:2]=[O:3]
bonds: broken C1-O3, C2-H4; formed C1-H4
barrier: 249 ± 1 kJ/mol
reaction energy: -74 ± 1 kJ/mol

reactant: OC[C:1]1(CO)O[CH2:2]1
product: OC[C:1](CO)=[O+][CH2-:2]
bonds: broken C1-C2
barrier: 265 ± 8 kJ/mol
reaction energy: 197 ± 1 kJ/mol

reactant: OC[C:1]1([CH2:2]O)C[O:3]1
product: OC[C:1](C[OH:3])=[CH:2]O
bonds: broken C1-O3, C2-H4; formed O3-H4
barrier: 284 ± 1 kJ/mol
reaction energy: -51 ± 1 kJ/mol

reactant: OC[C:1]1(C[OH:2])O[CH2:3]1
product: OC[C:1]1(O[CH3:3])C[O:2]1
bonds: broken C1-C3, O2-H4; formed C1-O2, C3-H4
barrier: 351 ± 1 kJ/mol
reaction energy: 35 ± 1 kJ/mol

reactant: OCC1([CH2:2][OH:1])CO1
product: OCC1([CH:2]=[O:1])CO1.[H:3][H:4]
bonds: broken O1-H3, C2-H4; formed H3-H4
barrier: 393 ± 1 kJ/mol
reaction energy: 112 ± 1 kJ/mol

reactant: OC[C:3]1([CH2:2][OH:1])CO1
product: OC[CH:3]1CO1.[O:1]=[CH2:2]
bonds: broken O1-H4, C2-C3; formed C3-H4
barrier: 406 ± 1 kJ/mol
reaction energy: 98 ± 1 kJ/mol